Calculated reactions (gas phase, electronic energies; relative to separate molecules; closed-shell steps only; machine-learned potential)

product, barrier (kcal/mol)

Reactions of CN1COC(C)(C)[SiH](N)C1
C=NC[SiH](N)C(C)(C)OC	116.1 ± 0.7

Reactions of CN/C(C)=C/Cl.N#CN1CCS1
C=C(NC)C(Cl)C(=N)N1CCS1	25.4 ± 0.8
C/N=C(/C)C(Cl)C(=N)N1CCS1	28.9 ± 0.8
C=C(NC)C(Cl)/N=C/N1CCS1	43.4 ± 0.8

Reactions of C=C(Cl)/C(CC)=N\SC
C=C(Cl)C(=N)CC.C=S	55.6 ± 0.7
CC/C(Cl)=C(/CC)N=S	63.0 ± 0.7
C=C.CSN=C=C(C)Cl	67.3 ± 0.7
C#C/C(CC)=N\SC.Cl	68.2 ± 0.7
C=C(Cl)/C(=C/C)NSC	69.2 ± 0.6
CSN1/C(=C(/C)Cl)C1C	69.8 ± 2.1

Reactions of CC(C)[C@@]1(N)NC=C[C@@H]1O
CC(C)[C@@]1([NH3+])[N-]C=C[C@@H]1O	45.3 ± 0.7
CC(C)C(=N)C(O)CC=N	48.0 ± 0.7

Reactions of CN1CC(Cl)C1
CN1CCC1Cl	67.3 ± 0.5
CN1C=CC1.Cl	67.7 ± 0.4
CN1CC1CCl	67.7 ± 2.1
C[N+]1=CC(Cl)[CH-]1.[H][H]	80.0 ± 0.4

Reactions of C=C(C=S)C(C)[SiH3]
CC([SiH3])C1=CSC1	34.1 ± 0.5
C=C1CS[SiH2]C1C	46.7 ± 0.5
C[C@@H]1[SiH2][C@@]1(C)C=S	47.3 ± 0.6
CC1=CS[SiH2]C1C	53.6 ± 0.5
C/C([SiH3])=C1\CC1S	60.2 ± 2.1

Reactions of CC(=O)SC(C)CO
CC(=O)OCC(C)S	45.0 ± 0.6
C=CCO.CC(O)=S	51.8 ± 0.6
C/C=C/O.CC(O)=S	56.5 ± 0.6
CC(=S)OC(C)CO	59.0 ± 0.6
C/C=C\O.CC(=O)S	66.1 ± 0.6
C=C(O)SC(C)CO	71.4 ± 0.6
C=O.CCSC(C)=O	94.8 ± 0.6

Reactions of C#C/N=C(C)\C=N\OC
CON1C=C=NC(C)=C1	36.5 ± 0.6

Reactions of C=C1S/C(=N/C)OCN1O
C=C1S/C(=N/C)ON1CO	59.2 ± 0.7
C=N[C@@]12OCN(O)[C@]1(C)S2	62.7 ± 0.8
C=C1N=CO/C(=N\C)S1.O	63.2 ± 0.7
C=C(S/C=N/C)N(O)C=O	81.2 ± 0.7

Reactions of COc1cc(=O)[nH]o1
COC(=O)/C=C1\NO1	35.4 ± 0.6
COc1cc(O)no1	50.2 ± 0.6

Reactions of CPC(N)=O.NC(S)C=S
C/P=C(/N)O[C@@H](S)[C@@H](N)S	21.2 ± 0.7
CP(C(N)=O)[C@@H](S)[C@@H](N)S	39.3 ± 0.7
CPC(N)OS/C=C(/N)S	46.5 ± 0.7

Reactions of CC(C)[C@@H](O)N[C@@H](C)F
C/C=N/C(O)C(C)C.F	45.2 ± 0.6
CC(C)/C=N/C(C)F.O	59.9 ± 0.6